Computed activation energies (electronic energies, gas phase; from a machine-learned potential)

From CP(C)C(C)(O)O

| product | barrier (eV) |
|---|---|
| CC(=O)P(C)C.O | 1.92 ± 0.02 |
| CC(=O)O.CPC | 2.02 ± 0.02 |
| CC(O)=P(C)(C)O | 2.62 ± 0.02 |
| C=C(O)P(C)C.O | 2.84 ± 0.02 |
| C.CP(C)C(=O)O | 3.43 ± 0.02 |

---

From Nc1ccc(C(O)(O)CC2CO2)cc1

| product | barrier (eV) |
|---|---|
| Nc1ccc(C(=O)CC2CO2)cc1.O | 2.00 ± 0.04 |
| CC(=O)CC(O)(O)c1ccc(N)cc1 | 2.61 ± 0.10 |
| Nc1ccc(C(O)(O)CCC=O)cc1 | 2.74 ± 0.10 |
| N=C1C=CC(C(O)(O)CC2CO2)=CC1 | 3.62 ± 0.04 |